Lowest calculated barriers found (gas phase, electronic energies; reactants and products apart; closed-shell steps only)

FC1(N[SiH3])N=CCCN1

| product | reaction energy (kcal/mol) | barrier (kcal/mol) |
|---|---|---|
| F.[SiH3]NC1=NCCC=N1 | 5 ± 1 | 25 ± 1 |
| FC1=NC=CCN1.N[SiH3] | 17 ± 1 | 50 ± 1 |
| NCC/C=N\C(F)=N/[SiH3] | 17 ± 1 | 50 ± 1 |
| C=CNC(F)(N=C)N[SiH3] | 23 ± 1 | 73 ± 1 |

---

C/C=N/C(N)=S.CC/N=C(\N)S

| product | reaction energy (kcal/mol) | barrier (kcal/mol) |
|---|---|---|
| CCN(C(N)=S)C(C)NC(N)=S | -40 ± 1 | 3 ± 1 |
| C/C=N/C(=N)S.CCNC(N)=S | -1 ± 1 | 6 ± 1 |
| C/C=[NH+]/C(=N)[S-].CCNC(=N)S | 19 ± 1 | 47 ± 1 |

---

[BH3-]/[O+]=C\C=C/C#CC

| product | reaction energy (kcal/mol) | barrier (kcal/mol) |
|---|---|---|
| B.CC=C=CC=C=O | 23 ± 1 | 57 ± 1 |
| [BH3-]/[O+]=C\[C@@H]1C2=C(C)[C@H]21 | 49 ± 1 | 105 ± 1 |

---

C#CC1COC1.NNC(N)S

| product | reaction energy (kcal/mol) | barrier (kcal/mol) |
|---|---|---|
| C=C(SC(N)NN)C1COC1 | -36 ± 1 | 49 ± 1 |

---

C=C(C)C(=C)/C(=C/N)CF

| product | reaction energy (kcal/mol) | barrier (kcal/mol) |
|---|---|---|
| C=C(C)C(=C)C(=C)C=N.F | 11 ± 1 | 30 ± 1 |
| CC1=C(/C(=C/N)CF)CC1 | 5 ± 1 | 41 ± 1 |
| CC1=C(C)/C(=C/F)C(N)C1 | -18 ± 1 | 71 ± 2 |
| C=C1C(C)(C)C1(C=N)CF | 19 ± 1 | 72 ± 1 |

---

CN/C(Cl)=C(C)\C(C)=C\N=O

| product | reaction energy (kcal/mol) | barrier (kcal/mol) |
|---|---|---|
| C/N=C(Cl)/C(C)=C(/C)CN=O | -3 ± 1 | 22 ± 1 |
| CN=C=C(C)/C(C)=C/N=O.Cl | 15 ± 1 | 36 ± 1 |
| CN/C(Cl)=C(/C)C1C=NOC1 | -18 ± 1 | 60 ± 1 |
| C=[NH+]C(Cl)/C(C)=C(C)\C=N\[O-] | 38 ± 2 | 80 ± 2 |